Isomers by computed energy, kcal/mol (gas phase, no zero-point energy; best shapes found; from a machine-learned potential, ±0.6 kcal/mol)

NN1CCPC(S)=C1CO  0
NN1CCPC(=S)C1CO  3
N/N=C\CP/C(S)=C/CO  5
[NH-]N1CCPC(=[SH+])C1CO  36

C/C(C=S)=C(\N)SCO  0
C/C(=C\S)C(=N)SCO  2
CC12[CH-][S+]1OCSC2N  56

C=C=C(C#N)CC(=S)Cl  0
C=C=C=C(Cl)CN=C=S  13
C=C(N=C=S)C1=C(Cl)C1  18
C=C=C1CC1(Cl)SC#N  28

C=N[C@@H](C)[C@H](CO)OCN  0
C[C@H]1[C@H](CO)OCNN1C  7
C=NN(C)[C@@H](C)[C@@H](O)CO  10
C/C(=C\CO)N(C)NCO  18
C=CC(CO)OCNNC  28

OC1(NBr)OC=CO1  0
O=CCONC(=O)Br  6
O=C(Br)NO/C=C\O  11
OC1(Br)NOC=CO1  20

C=C=C=CC1=C(OC)CNC1  0
C=C=C=C[C@H]1CN=C[C@@H]1OC  0
COC12CC#CC=C1CNC2  23

C=NOC(N)CS  0
SCC1NCNO1  2
SC1CONCN1  5
ONCN/C=C\S  10
ONC/N=C/CS  11
C=NC(CS)ON  15

C=NCOCC(C)OC(C)=O  0
C=NCO[C@]1(C)OC[C@H](C)O1  6
C=CCOC(C)(O)OCN=C  23
C=NCOC(=C)OCC(C)O  29

C=CC(F)COC(C)=O  0
CC1(O)CC=C(F)CO1  3
CC1=C[C@H](O)[C@@H](F)CO1  6
C[C@]12C[C@H](O1)[C@@H](F)CO2  18
CC(=O)C[C@@H]1OC[C@@H]1F  19
C=C(C)OCC(F)C=O  22
C=C1C[C@@H]([C@@H](F)CO)O1  31
CC1=C[C@@H]([C@@H](F)CO)O1  34

C=COC1C=CC(=C)S1  0
C=C/C=C\C(=S)OC=C  8
C=COC1=C[C@H]2C[C@H]2S1  13
C=COC(=S)CC1C=C1  44